[1,5] shift of a group, calculated (gas phase, no zero-point energy; closed-shell steps only; ±0.6 kcal/mol)

reaction energy in kcal/mol
- COCCS(=O)[O-] → COS(=O)CC[O-]: 32
- CBC(O)/C(Cl)=C(/F)C#CO → CB/C=C(\Cl)C(F)=C=C(O)O: -17
- FCC1=CC(=S)CC1 → C=C(/C=C1\CS1)CF: 30
- O=S([O-])CC1CC1 → [CH2-]C1COS(=O)C1: 45
- CC1=CC=NP(C)O1 → CC1(C)C=CN=PO1: 2
- CC(=N)P(C)[SiH]1CO1 → CC1=[NH+]C[SiH]([O-])P1C: -24
- C=C=C(O)C#CC1(N)CC1 → C=C1CCC(N)=C=C=C1O: -18
- C=C(C=O)/C=C/CF → C=C/C=C(/C=O)CF: -1
- S=CCc1cccs1 → C=C1C=CC(C=S)S1: 15
- O=S([O-])CC1CO1 → O=S1CC([O-])CO1: 7
- CO/C(N)=C\C(=N)CBr → CN/C(=C\C(N)=O)CBr: -31
- CC(C)=CC#CCCl → C=C=C=CC(C)(C)Cl: 9